[R]C(CO)OP(=O)(O)O: calculated barriers against R (electronic energies, gas phase; lowest routes found)

R = benzyl: O=P(O)(O)OC(CO)Cc1ccccc1 → OP1(O)(O)OCC(Cc2ccccc2)O1

barrier, kJ/mol
Cc1ccc(C(CO)OP(=O)(O)O)cc1 → Cc1ccc(C2COP(O)(O)(O)O2)cc1: 104 ± 4
CC(=O)C(CO)OP(=O)(O)O → CC(=O)C1COP(O)(O)(O)O1: 129 ± 3
NCC(CO)OP(=O)(O)O → NCC1COP(O)(O)(O)O1: 134 ± 3
CP(C)C(CO)OP(=O)(O)O → CP(C)C1COP(O)(O)(O)O1: 111 ± 3
CC(=O)NC(CO)OP(=O)(O)O → CC(=O)NC1COP(O)(O)(O)O1: 122 ± 4
COc1ccc(C(CO)OP(=O)(O)O)cc1 → COc1ccc(C2COP(O)(O)(O)O2)cc1: 110 ± 5
C=C(C)C(CO)OP(=O)(O)O → C=C(C)C1COP(O)(O)(O)O1: 109 ± 3
C#CC(CO)OP(=O)(O)O → C#CC1COP(O)(O)(O)O1: 109 ± 3
CN(C)C(CO)OP(=O)(O)O → CN(C)C1COP(O)(O)(O)O1: 104 ± 3
O=P(O)(O)OC(CO)c1ccc(F)cc1 → OP1(O)(O)OCC(c2ccc(F)cc2)O1: 101 ± 4
O=P(O)(O)OC(CO)CF → OP1(O)(O)OCC(CF)O1: 125 ± 3
NC(CO)OP(=O)(O)O → NC1COP(O)(O)(O)O1: 119 ± 3
O=P(O)(O)OC(F)CO → OP1(O)(O)OCC(F)O1: 102 ± 3
C#CCC(CO)OP(=O)(O)O → C#CCC1COP(O)(O)(O)O1: 105 ± 3
O=P(O)(O)OC(Br)CO → OP1(O)(O)OCC(Br)O1: 103 ± 3
CS(=O)C(CO)OP(=O)(O)O → CS(=O)C1COP(O)(O)(O)O1: 125 ± 3
O=C(O)C(CO)OP(=O)(O)O → O=C(O)C1COP(O)(O)(O)O1: 107 ± 3
O=P(O)(O)O[C@H](CO)[C@H]1CO1 → OP1(O)(O)OCC(C2CO2)O1: 120 ± 3
CC(CO)OP(=O)(O)O → CC1COP(O)(O)(O)O1: 100 ± 3
CC(=O)OC(CO)OP(=O)(O)O → CC(=O)OC1COP(O)(O)(O)O1: 119 ± 4
O=P(O)(O)OC(CO)Cc1ccccc1 → OP1(O)(O)OCC(Cc2ccccc2)O1: 111 ± 4
O=CC(CO)OP(=O)(O)O → O=CC1COP(O)(O)(O)O1: 105 ± 3
N#Cc1ccc(C(CO)OP(=O)(O)O)cc1 → N#Cc1ccc(C2COP(O)(O)(O)O2)cc1: 125 ± 5
N#CCC(CO)OP(=O)(O)O → N#CCC1COP(O)(O)(O)O1: 121 ± 3
O=P(O)(O)OC(S)CO → OP1(O)(O)OCC(S)O1: 101 ± 3
CCC(CO)OP(=O)(O)O → CCC1COP(O)(O)(O)O1: 110 ± 3
O=P(O)(O)OC(O)CO → OC1COP(O)(O)(O)O1: 112 ± 3
CC(C)(C)C(CO)OP(=O)(O)O → CC(C)(C)C1COP(O)(O)(O)O1: 103 ± 4
O=P(O)(O)OC(CO)Oc1ccccc1 → OP1(O)(O)OCC(Oc2ccccc2)O1: 114 ± 4
O=P(O)(O)OC(CO)CCl → OP1(O)(O)OCC(CCl)O1: 107 ± 3
O=P(O)(O)OC([SiH3])CO → OP1(O)(O)OCC([SiH3])O1: 110 ± 3
O=P(O)(O)OC(CO)c1ccco1 → OP1(O)(O)OCC(c2ccco2)O1: 108 ± 4
COC(=O)C(CO)OP(=O)(O)O → COC(=O)C1COP(O)(O)(O)O1: 107 ± 4
N#CC(CO)OP(=O)(O)O → N#CC1COP(O)(O)(O)O1: 102 ± 3
CC(=O)CC(CO)OP(=O)(O)O → CC(=O)CC1COP(O)(O)(O)O1: 121 ± 4
C=CC(CO)OP(=O)(O)O → C=CC1COP(O)(O)(O)O1: 109 ± 3
COC(CO)OP(=O)(O)O → COC1COP(O)(O)(O)O1: 102 ± 3
O=P(O)(O)OC(CO)OC(F)(F)F → OP1(O)(O)OCC(OC(F)(F)F)O1: 110 ± 4
O=P(O)(O)OC(CO)c1ccc(C(F)(F)F)cc1 → OP1(O)(O)OCC(c2ccc(C(F)(F)F)cc2)O1: 108 ± 5
CC(C)C(CO)OP(=O)(O)O → CC(C)C1COP(O)(O)(O)O1: 113 ± 3
C[Si](C)(C)C(CO)OP(=O)(O)O → C[Si](C)(C)C1COP(O)(O)(O)O1: 109 ± 4
O=C(O)CC(CO)OP(=O)(O)O → O=C(O)CC1COP(O)(O)(O)O1: 140 ± 4
O=P(O)(O)OC(CO)CO → OCC1COP(O)(O)(O)O1: 107 ± 3